Lowest calculated barriers found (gas phase, no zero-point energy; relative to separate molecules; machine-learned potential)

Reactions of C/C=N/C=N.CC(Cl)CCP
→ C[C@H](Cl)[C@@H](CP)[C@H](C)/N=C\N: barrier 40.6 ± 0.8 kcal/mol; energy change -19.9 ± 0.8 kcal/mol  (addition)
→ C[C@H](C[C@@H](Cl)CCP)/N=C\N: barrier 43.6 ± 0.8 kcal/mol; energy change -22.2 ± 0.8 kcal/mol  (addition)
→ CC/N=C\NC(C)(Cl)CCP: barrier 61.0 ± 2.1 kcal/mol; energy change -11.3 ± 0.8 kcal/mol  (addition)
→ C[C@H](Cl)[C@@H](CP)[C@H](C)NC=N: barrier 74.6 ± 0.8 kcal/mol; energy change -21.9 ± 0.8 kcal/mol  (addition)
→ C/C=N/[C@H](N)[C@@H](CP)[C@@H](C)Cl: barrier 87.2 ± 0.8 kcal/mol; energy change -14.5 ± 0.8 kcal/mol  (addition)